Calculated start, saddle point and product (gas phase, electronic energies; ±0.5 kcal/mol)

C=C=C(C=S)C1CC1 → C=C1SC=C1C1CC1 (ring closure (ring of 4))

Reactant (Å):
C -2.26 -1.04 -0.75
C -1.02 -0.92 -0.37
C 0.23 -0.80 0.03
C 0.93 -1.91 0.70
S 0.35 -3.39 1.03
C 1.00 0.47 -0.12
C 0.77 1.59 0.86
C 0.33 1.73 -0.56
H -3.07 -0.78 -0.09
H -2.50 -1.41 -1.74
H 1.95 -1.67 0.99
H 2.03 0.32 -0.44
H 0.00 1.42 1.61
H 1.62 2.16 1.20
H -0.73 1.67 -0.77
H 0.89 2.39 -1.20

Transition state (Å), 20.7 kcal/mol above it:
C -2.13 -1.02 -0.42
C -0.83 -1.18 -0.27
C 0.45 -0.81 0.10
C 1.02 -1.94 0.67
S 0.12 -3.32 0.31
C 1.08 0.52 -0.10
C 0.61 1.69 0.73
C 0.29 1.63 -0.73
H -2.63 -0.17 0.03
H -2.72 -1.73 -0.98
H 1.90 -1.95 1.31
H 2.13 0.49 -0.33
H -0.19 1.51 1.43
H 1.36 2.39 1.06
H -0.73 1.42 -1.02
H 0.82 2.29 -1.40

Product (Å), at -11.1 kcal/mol:
C -1.98 -0.98 -0.06
C -0.72 -1.41 0.05
C 0.62 -0.81 0.11
C 1.31 -1.97 0.22
S -0.08 -3.08 0.19
C 1.06 0.59 0.06
C 0.21 1.66 0.70
C 0.30 1.58 -0.80
H -2.21 0.07 -0.14
H -2.80 -1.68 -0.08
H 2.36 -2.21 0.29
H 2.13 0.73 0.12
H -0.71 1.34 1.17
H 0.72 2.47 1.20
H -0.55 1.21 -1.34
H 0.88 2.33 -1.31

Bond lengths, start to saddle to product (Å; atoms in order): C2-S5 3.14, 2.41, 1.80


C/C=N/SCCC → C/C=N/S.C=CC (loss of propene)

Reactant (Å):
C -2.19 0.85 -3.07
C -1.72 -0.04 -1.97
N -0.98 0.42 -1.04
S -0.48 -0.66 0.17
C 0.45 0.51 1.18
C 1.17 -0.22 2.30
C 2.28 -1.15 1.82
H -1.84 0.47 -4.03
H -1.82 1.86 -2.92
H -3.28 0.86 -3.11
H -2.04 -1.09 -1.99
H 1.17 1.02 0.53
H -0.24 1.25 1.57
H 0.44 -0.79 2.89
H 1.58 0.53 2.98
H 2.81 -1.59 2.66
H 3.00 -0.60 1.22
H 1.89 -1.95 1.20

Transition state (Å), 63.2 kcal/mol above it:
C -3.12 -0.49 -2.65
C -2.13 -0.50 -1.52
N -1.34 0.47 -1.33
S -0.20 0.62 -0.14
C 1.68 1.59 1.32
C 1.50 0.32 1.87
C 2.54 -0.75 1.61
H -2.95 -1.35 -3.31
H -3.02 0.42 -3.22
H -4.13 -0.57 -2.27
H -2.13 -1.38 -0.87
H 2.40 1.75 0.52
H 1.15 2.45 1.69
H 0.47 -0.14 1.20
H 1.04 0.30 2.86
H 2.15 -1.75 1.81
H 3.42 -0.60 2.24
H 2.86 -0.72 0.57

Product (Å), at 22.6 kcal/mol:
C -3.12 -0.97 -2.60
C -2.09 -0.56 -1.61
N -1.46 0.54 -1.74
S -0.30 1.02 -0.61
C 1.93 1.82 1.69
C 1.85 0.59 2.20
C 2.52 -0.61 1.62
H -2.85 -1.93 -3.06
H -3.21 -0.22 -3.38
H -4.09 -1.11 -2.12
H -1.91 -1.23 -0.76
H 2.50 2.02 0.79
H 1.43 2.66 2.16
H -0.35 -0.00 0.26
H 1.27 0.44 3.11
H 1.79 -1.40 1.40
H 3.24 -1.03 2.32
H 3.03 -0.36 0.69

Changing bonds at start, saddle and product (Å; atoms numbered as listed): S4-C5 1.80, 2.57, 3.31; C6-H14 1.09, 1.31, 3.00; S4-H14 2.87, 1.68, 1.35


C/C=C/C(C)=C(/C)CO → CC1=C[C@H](C)[C@]1(C)CO (ring closure (ring of 4))

Reactant (Å):
C 0.04 -1.43 -3.06
C 0.29 -0.84 -1.71
C -0.28 0.27 -1.25
C -0.03 0.88 0.07
C 0.47 2.30 -0.01
C -0.23 0.24 1.23
C 0.09 0.81 2.58
C -0.84 -1.14 1.30
O 0.11 -2.13 1.70
H 0.97 -1.53 -3.63
H -0.39 -2.43 -2.98
H -0.65 -0.81 -3.64
H 0.99 -1.37 -1.07
H -0.93 0.83 -1.92
H 0.36 2.85 0.92
H 1.52 2.33 -0.31
H -0.09 2.84 -0.78
H -0.82 1.14 3.09
H 0.54 0.04 3.21
H 0.78 1.65 2.54
H -1.60 -1.15 2.09
H -1.31 -1.40 0.36
H 0.82 -2.11 1.06

Transition state (Å), 38.7 kcal/mol above it:
C 0.32 -1.67 -2.21
C 0.58 -0.47 -1.33
C -0.22 0.71 -1.39
C -0.30 1.20 -0.12
C -0.49 2.61 0.34
C 0.03 0.09 0.74
C 0.86 0.30 1.97
C -0.95 -1.05 0.86
O -0.33 -2.31 1.10
H 1.21 -2.26 -2.39
H -0.44 -2.32 -1.77
H -0.09 -1.34 -3.17
H 1.58 -0.35 -0.95
H -0.69 1.09 -2.29
H -1.16 2.68 1.20
H 0.47 3.05 0.64
H -0.89 3.22 -0.47
H 0.26 0.80 2.74
H 1.19 -0.65 2.38
H 1.73 0.93 1.77
H -1.58 -0.89 1.74
H -1.60 -1.08 -0.02
H 0.31 -2.44 0.40

Product (Å), at 4.8 kcal/mol:
C 0.25 -1.56 -1.81
C 0.69 -0.29 -1.10
C -0.04 0.99 -1.45
C -0.42 1.25 -0.19
C -1.17 2.34 0.48
C 0.22 -0.01 0.38
C 1.35 0.24 1.36
C -0.80 -0.98 0.95
O -0.26 -2.24 1.31
H 0.78 -2.44 -1.44
H -0.82 -1.73 -1.71
H 0.47 -1.49 -2.88
H 1.77 -0.20 -1.18
H -0.18 1.51 -2.39
H -2.02 1.95 1.04
H -0.53 2.87 1.19
H -1.54 3.06 -0.25
H 0.97 0.68 2.29
H 1.85 -0.69 1.62
H 2.08 0.93 0.94
H -1.21 -0.56 1.87
H -1.63 -1.10 0.25
H 0.02 -2.67 0.50

Changing bonds at start, saddle and product (Å; atoms numbered as listed): C2-C6 3.18, 2.22, 1.58